Computed reactions, easiest found (electronic energies, gas phase; relative to separate molecules; products apart, ions in contact)

# C=C(NS)OC.SC1=NSS1
* CO/C(C)=[NH+]/S.[S-]C1=NSS1, barrier 5.9 ± 0.8 kcal/mol; reaction energy -17.7 ± 0.8 kcal/mol  (hydrogen transfer between molecules)
# CC1N=C1C=S.O/N=C1\CNN1
* CC1N/C1=C\S[NH+]1NC/C1=N\[O-], barrier 28.4 ± 2.2 kcal/mol; reaction energy 22.0 ± 0.8 kcal/mol  (addition)
* C[C@@H]1N[C@@]1(C=S)[C@]1(N=O)CNN1, barrier 30.0 ± 0.9 kcal/mol; reaction energy -13.4 ± 0.8 kcal/mol  (addition)
# COC#CC#N.O=C(Br)C(O)F
* COC(Br)=C=C=NC(=O)C(O)F, barrier 31.3 ± 0.9 kcal/mol; reaction energy -5.8 ± 0.8 kcal/mol
* COC1=C=C=N[C@@](Br)([C@@H](O)F)O1, barrier 38.5 ± 0.8 kcal/mol; reaction energy 25.4 ± 0.8 kcal/mol  ([4+2] cycloaddition)
* COC1=C=C=N[C@@](Br)([C@H](O)F)O1, barrier 39.7 ± 0.8 kcal/mol; reaction energy 26.8 ± 0.8 kcal/mol  ([4+2] cycloaddition)
* COC#CC(=N)OC(F)C(=O)Br, barrier 44.5 ± 0.8 kcal/mol; reaction energy -3.8 ± 0.8 kcal/mol  (addition)
* Br.COC#CC#N.O=C=C(O)F, barrier 70.5 ± 0.8 kcal/mol; reaction energy 50.1 ± 0.9 kcal/mol  (loss of hydrogen bromide)